[R]C=CC#N with water (addition): calculated barriers for 9 substituents R (gas phase, no zero-point energy; relative to separate molecules; closed-shell steps only; lowest routes found; from a machine-learned potential)

R = difluoromethyl: N#C/C=C\C(F)F.O → N#CCC(O)C(F)F

barrier, reaction energy (kcal/mol)
- phenoxy  47.9 ± 0.8  -18.0 ± 0.8
- methoxymethyl  48.5 ± 0.6  -16.2 ± 0.6
- chloromethyl  49.7 ± 0.5  -15.3 ± 0.5
- ethyl  50.1 ± 0.5  -12.6 ± 0.5
- methylsulfinyl  50.8 ± 0.6  -17.9 ± 0.6
- difluoromethyl  51.2 ± 0.6  -15.7 ± 0.6
- H  51.6 ± 0.3  -12.9 ± 0.3
- allyl  52.0 ± 0.6  -13.2 ± 0.6
- vinyl  56.5 ± 0.5  -7.8 ± 0.5